Lowest calculated barriers found (electronic energies, gas phase; products apart; machine-learned potential, ±0.02 eV)

From O=C(Cl)CCCO

| product | barrier (eV) | reaction energy (eV) |
|---|---|---|
| Cl.O=C1CCCO1 | 0.95 | -0.14 |
| Cl.O=C=CCCO | 1.81 | 1.25 |
| OC1(Cl)CCCO1 | 1.91 | -0.02 |
| C=C(O)Cl.C=CO | 3.07 | 1.75 |
| C=CCC(=O)Cl.O | 3.09 | 0.58 |
| OCC/C=C(/O)Cl | 3.34 | 0.83 |
| OCCCCl.[C-]#[O+] | 3.74 | 0.49 |
| O=CC(Cl)CCO | 3.75 | 0.57 |
| O=CCCC(=O)Cl.[H][H] | 4.09 | 1.05 |